Easiest reactions found, calculated (electronic energies, gas phase; reactants and products apart; closed-shell steps only; machine-learned potential)

reaction, barrier, reaction energy (kcal/mol)
CC(C=N)ON.CC1CN[SiH2]1>>C[C@@H]1CN([C@@H](N)[C@H](C)ON)[SiH2]1,44.0 ± 0.8,-22.5 ± 0.8
CC(C=N)ON.CC1CN[SiH2]1>>C[C@H](C=N)NC[C@H](C)[SiH2]ON,48.6 ± 0.8,-36.3 ± 0.8
C[C@@H]([C@H](N)O)[C@H](Br)ON>>Br.C/C(=C\ON)C(N)O,31.8 ± 0.7,+22.6 ± 0.7
C[C@@H]([C@H](N)O)[C@H](Br)ON>>C[C@@H](C=O)[C@H](Br)ON.N,42.3 ± 0.6,+11.7 ± 0.6
C[C@@H]([C@H](N)O)[C@H](Br)ON>>C[C@@H](C=N)[C@H](Br)ON.O,54.9 ± 0.6,+13.6 ± 0.6
C=COC=C=S.O=C1C=C(Cl)C1>>C=COC#CSC1(Cl)CC(=O)C1,35.2 ± 0.8,-10.0 ± 0.8
C=COC=C=S.O=C1C=C(Cl)C1>>S=C=CO[C@@H]1COC2=C[C@]1(Cl)C2,55.2 ± 0.9,+30.6 ± 0.8
C[C@@H]1NO[C@@H]1CN>>CC=N.NCC=O,39.4 ± 2.1,-31.8 ± 0.5
CB1CCOC1.ON1[C]C=CC1>>CB1CCOC1.ON1[C]CC=C1,33.3 ± 0.9,+0.1 ± 0.8
C=C(C=C(O)O)CC>>CC/C(C)=C/C(=O)O,16.0 ± 0.3,-24.4 ± 0.3
C=C(C=C(O)O)CC>>C=C(C=C=O)CC.O,49.5 ± 0.4,+12.5 ± 0.3
C=C(C=C(O)O)CC>>C=C(C#CO)CC.O,91.5 ± 0.3,+43.9 ± 0.3
CC1N/C1=C(\N)O>>C/C=C(/[NH-])C(=[NH2+])O,26.1 ± 0.5,-4.0 ± 0.5
CC1N/C1=C(\N)O>>C[C@@H]1N[C@H]1C(N)=O,28.2 ± 0.5,-39.9 ± 0.5
CC1N/C1=C(\N)O>>C/C=C(\[NH-])C(=[NH2+])O,32.0 ± 2.1,-3.3 ± 0.5
CC1N/C1=C(\N)O>>CC1NC1=C=O.N,39.9 ± 0.5,+17.7 ± 0.5
CC1N/C1=C(\N)O>>CC1N=C1C(=N)O.[H][H],65.9 ± 0.5,+18.3 ± 0.5
COC(C)(C=O)C(=O)F>>C/C(=C/O)C(=O)F.C=O,55.5 ± 0.6,+2.1 ± 0.6
COC(C)(C=O)C(=O)F>>C/C(C=O)=C(/O)F.C=O,63.0 ± 0.7,+12.9 ± 0.6
COC(C)(C=O)C(=O)F>>C/C(C=O)=C(\O)F.C=O,63.5 ± 0.6,+21.8 ± 0.7
COC(C)(C=O)C(=O)F>>C=C(C=O)C(=O)F.CO,68.8 ± 0.6,+13.5 ± 0.6
COC(C)(C=O)C(=O)F>>CO[C@@]1(C(=O)F)C[C@H]1O,76.6 ± 0.6,+12.9 ± 0.6
COC(C)(C=O)C(=O)F>>C[C@@]1(C(=O)F)OC[C@@H]1O,87.3 ± 0.6,+2.8 ± 0.6
CC1(Cl)CCC1=S>>C=C(C)Cl.C=C=S,53.7 ± 0.5,+25.2 ± 0.5
CC1(Cl)CCC1=S>>C=C1CCC1=S.Cl,54.9 ± 0.5,+18.7 ± 0.5
CCC(C)(OC)C(=N)CF>>C=C(CC)C(=N)CF.CO,70.5 ± 0.7,+18.3 ± 0.7
CCC(C)(OC)C(=N)CF>>CO[C@@]1(C)C(=N)C[C@H]1C.F,93.2 ± 0.7,+13.6 ± 0.7
CCC(C)(OC)C(=N)CF>>CC[C@@](C)(O)C(=N)[C@H](C)F,104.8 ± 0.7,-16.8 ± 0.7
NSC1(N)CC(=O)N=C=C1N>>NSC1(N)CC([O-])=NC1=C=[NH2+],16.5 ± 0.8,-7.8 ± 0.8
NSC1(N)CC(=O)N=C=C1N>>N=C1C2=N[C@@]2(O)C[C@]1(N)SN,47.5 ± 0.8,+19.7 ± 0.8
NSC1(N)CC(=O)N=C=C1N>>NS[C@@]12CC(=O)N=C[C@]1(N)N2,58.5 ± 0.8,-24.6 ± 0.8
CCSBr>>C[CH-][SH+]Br,60.5 ± 0.3,+30.4 ± 0.3
CCSBr>>C=C.SBr,72.9 ± 0.3,+28.8 ± 0.3
CCSBr>>Br.C=CS,73.7 ± 2.0,+22.2 ± 0.3